Calculated reactions (gas phase, electronic energies; relative to separate molecules; closed-shell steps only)

reactant: C[N:3](C)C.S=[C:1]=NCC[OH:2]
product: C[NH+:3](C)C.[S-][C:1]1=NCC[O:2]1
bonds: broken O2-H4; formed C1-O2, H4-N3
barrier: 12.8 ± 0.7 kcal/mol

reactant: C[N:5](C)C.S=C=[N:2][CH2:1][CH2:3][OH:4]
product: C[NH+:5](C)C.[CH3:1][CH:3]=[O:4].[S-]C#[N:2]
bonds: broken C1-N2, C3-H6, O4-H7; formed C1-H6, H7-N5
barrier: 57.0 ± 0.7 kcal/mol

reactant: C[N:4](C)[CH3:3].OCCN=[C:1]=[S:2]
product: C[N:4](C)/[C:1](=N\CCO)[S:2][CH3:3]
bonds: broken C3-N4; formed C1-N4, S2-C3
barrier: 68.5 ± 0.7 kcal/mol

reactant: CP(C)[CH3:3].CSCN=[C:1]=[S:2]
product: CSC/N=[C:1](/[SH:2])[CH2:3]P(C)C
bonds: broken C3-H4; formed C1-C3, S2-H4
barrier: 76.3 ± 0.7 kcal/mol

reactant: CS[CH2:1]N=C=S.C[P:2](C)[CH3:3]
product: CS[CH:1](N=C=S)[P:2](C)C.[CH4:3]
bonds: broken C1-H4, P2-C3; formed C1-P2, H4-C3
barrier: 92.5 ± 0.7 kcal/mol

reactant: CP(C)[CH3:3].CS(=O)(=O)C[N:1]=[C:2]=S
product: CP(C)[CH2:3][C:2](=S)[NH:1]CS(C)(=O)=O
bonds: broken C3-H4; formed N1-H4, C2-C3
barrier: 74.4 ± 0.8 kcal/mol

reactant: CP(C)[CH3:3].C[C:1](CN=C=S)=[O:2]
product: CP(C)[CH2:3][C:1](C)(CN=C=S)[OH:2]
bonds: broken C3-H4; formed C1-C3, O2-H4
barrier: 74.7 ± 0.8 kcal/mol

reactant: CC(=O)C[N:1]=[C:2]=S.CP(C)[CH3:3]
product: CC(=O)C[NH:1][C:2](=S)[CH2:3]P(C)C
bonds: broken C3-H4; formed N1-H4, C2-C3
barrier: 95.0 ± 0.8 kcal/mol

reactant: CC[N:1]=[C:2]=S.C[P:3](C)[CH3:4]
product: CC[N:1]([C:2](=S)[CH3:4])[P:3](C)C
bonds: broken P3-C4; formed N1-P3, C2-C4
barrier: 79.0 ± 0.6 kcal/mol

reactant: CC[N:1]=[C:2]=S.CP(C)[CH3:3]
product: CC[NH:1][CH2:3]P(C)C.[S+]#[C-:2]
bonds: broken N1-C2, C3-H4; formed N1-C3, N1-H4
barrier: 83.6 ± 2.1 kcal/mol

reactant: CP(C)CN=[C:1]=[S:2].CP(C)[CH3:3]
product: CP(C)C/N=[C:1](/[SH:2])[CH2:3]P(C)C
bonds: broken C3-H4; formed C1-C3, S2-H4
barrier: 82.2 ± 0.8 kcal/mol

reactant: CP(C)C[N:1]=[C:2]=[S:3].CP(C)[CH3:4]
product: CP(C)C[N:1]1[CH:2]([CH2:4]P(C)C)[S:3]1
bonds: broken C4-H5; formed N1-S3, C2-C4, C2-H5
barrier: 85.1 ± 0.8 kcal/mol

reactant: C[P:2](C)C.S=C=NC[SH:1]
product: C[PH:2](C)(C)[S:1]CN=C=S
bonds: broken S1-H3; formed S1-P2, H3-P2
barrier: 15.9 ± 0.6 kcal/mol

reactant: CP(C)[CH3:3].SCN=[C:1]=[S:2]
product: CP(C)[CH2:3]/[C:1](=N\CS)[SH:2]
bonds: broken C3-H4; formed C1-C3, S2-H4
barrier: 68.4 ± 0.6 kcal/mol

reactant: C1CC(CN=[C:1]=[S:2])C1.CP(C)[CH3:3]
product: CP(C)[CH2:3]/[C:1](=N\CC1CCC1)[SH:2]
bonds: broken C3-H4; formed C1-C3, S2-H4
barrier: 76.5 ± 0.8 kcal/mol